[1,3] hydrogen shift: 10 computed examples (electronic energies, gas phase; closed-shell steps only)

(barrier, reaction energy; eV)
BP/C(N)=C(\O)OCC(=C)O | BPC(N)C(=O)OCC(=C)O | 2.24 ± 0.03 | -0.78 ± 0.03
C=C(O)NC(C)COC | C=C([O-])[NH2+]C(C)COC | 1.73 ± 0.03 | +0.75 ± 0.03
CC(C)C=C=O | CC(C)=CC=O | 2.99 ± 0.01 | -0.18 ± 0.01
CCC(=C=CN)N=O | CC/C(=C/C=N)N=O | 2.07 ± 0.02 | -0.77 ± 0.02
CNC(C)(S)C(C)=S | C=C(S)C(C)(S)NC | 2.59 ± 0.03 | +0.19 ± 0.02
CS(=O)(=O)C=C=O | C=S(=O)(O)C=C=O | 2.81 ± 0.02 | +2.10 ± 0.02
O=C1CC2=C1N(O)C=N2 | OC1=CC2=C1N(O)C=N2 | 3.90 ± 0.03 | +1.85 ± 0.03
CN/C=C(/O)NC=N | CNCC(=O)NC=N | 2.31 ± 0.02 | -0.70 ± 0.02
CC1=NC(=O)C(C)CS1 | C=C1NC(=O)C(C)CS1 | 2.83 ± 0.03 | +0.02 ± 0.03
C[C@@]1(F)C[C@@]1(N)[SiH2]O | C[C@@]1(F)[CH-][C@@]1([NH3+])[SiH2]O | 2.69 ± 0.03 | +2.37 ± 0.03